Loss of carbon monoxide, calculated barrier (electronic energies, gas phase; closed-shell steps only; machine-learned potential)

barrier in kJ/mol
N#Cc1ccc(CN=C=O)cc1 → N#Cc1ccc(C=N)cc1.[C-]#[O+]: 370 ± 4
CC[C@H](C=O)[C@@]1(N)[C@H](F)N1C → CCC[C@@]1(N)[C@H](F)N1C.[C-]#[O+]: 342 ± 3
O=C1O[C@H]2OC[C@@H]1C2=O → O=C=CCOC=O.[C-]#[O+]: 218 ± 2
CCC1NC(=O)C1(N)N → CCC(N)C(=N)N.[C-]#[O+]: 222 ± 3
N/C=C(/Cl)N=C=O → N=CC(=N)Cl.[C-]#[O+]: 256 ± 2
O=C=NCc1ccc(Cl)cc1 → N=Cc1ccc(Cl)cc1.[C-]#[O+]: 373 ± 3
C[C@]12CC[C@H]1C(=O)S2 → CC(=S)C1CC1.[C-]#[O+]: 290 ± 3
CN1C(=C=O)C(=O)C1S → CN(C=S)C=C=O.[C-]#[O+]: 156 ± 3
C=C(C)/C(=C\C)CC=O → C=C(C)C(=C)CC.[C-]#[O+]: 205 ± 2